Isomers, calculated energies in kcal/mol (gas phase, no zero-point energy; best shapes found; from a machine-learned potential, ±0.5 kcal/mol)

isomer,energy
CC/C(=N\CS)NC(C)NO,0
CC/C(=N\C(C)NO)NCS,4
CC/C(=N\CS)NC(C)[NH2+][O-],19
CC/C(NC[S-])=[NH+]/C(C)NO,22

isomer,energy
CC(C)(Cl)C=C=N,0
CC(C)=C=C(N)Cl,11
CC(C)(Cl)C#CN,13
CC(C#CN)CCl,15

isomer,energy
CCOCB(C)N,0
COCCB(C)N,2
C[NH2+][B-]1(C)CCO1,12

isomer,energy
CC(=O)OCOC(=O)C1CCCO1,0
CC(=O)OCOC(=O)/C=C/CCO,6
CC(=O)OCO/C(O)=C/[C@H]1C[C@H]1O,37

isomer,energy
CC(=O)C1[C@H](C)CC[C@H]1C,0
C=C(C)C(C(C)=O)C(C)C,14
CC1=C(C(C)C)C(C)CO1,16
CC(=O)C(=C(C)C)C(C)C,16
C=C1CO[C@H](C)[C@H]1C(C)C,22
C=C1CO[C@H](C)[C@@H]1C(C)C,23
C=C1C[C@](C)(O)[C@H]1C(C)C,33

isomer,energy
C[C@H]1C=CCN[C@@H]1O,0
C[C@H]1CN2CC[C@@H]1O2,31
CC1C=CCN(O)C1,35
CC1=C[CH-]C[NH+](O)C1,94